Calculated reactions, lowest barriers found (gas phase, no zero-point energy; reactants and products apart; closed-shell steps only; machine-learned potential)

Reactant: CC1=CN2CC2=N1
Product: [C-]#[N+]/C(C)=C\N=C
Reaction energy: -57 ± 2 kJ/mol
Barrier: 89 ± 2 kJ/mol

Reactant: CC1=CN2CC2=N1
Product: CC1=NC2=CN2C1
Reaction energy: 160 ± 2 kJ/mol
Barrier: 268 ± 2 kJ/mol

Reactant: CCC(F)(NC)C(=N)CCl
Product: CC/C(=N/C)C(=N)CCl.F
Reaction energy: 61 ± 3 kJ/mol
Barrier: 152 ± 3 kJ/mol

Reactant: CCC(F)(NC)C(=N)CCl
Product: C=NC(F)(CC)C(=C)N.Cl
Reaction energy: 59 ± 3 kJ/mol
Barrier: 193 ± 3 kJ/mol

Reactant: CCC(F)(NC)C(=N)CCl
Product: C=C.CN/C(F)=C(\N)CCl
Reaction energy: 134 ± 3 kJ/mol
Barrier: 257 ± 3 kJ/mol

Reactant: CCC(F)(NC)C(=N)CCl
Product: CC/C(F)=N/C.N=CCCl
Reaction energy: 75 ± 3 kJ/mol
Barrier: 357 ± 3 kJ/mol

Reactant: CCC(F)(NC)C(=N)CCl
Product: CN[C@@]1(F)CC[C@]1(N)CCl
Reaction energy: 18 ± 3 kJ/mol
Barrier: 397 ± 3 kJ/mol

Reactant: CCC(F)(NC)C(=N)CCl
Product: C/N=C(\F)C(=N)CCl.CC
Reaction energy: 66 ± 3 kJ/mol
Barrier: 460 ± 3 kJ/mol

Reactant: C=C(C)C(=C=O)COC
Product: C=C(C)C(=C)C=O.C=O
Reaction energy: 41 ± 2 kJ/mol
Barrier: 220 ± 2 kJ/mol

Reactant: C=C(C)C(=C=O)COC
Product: C=C(C)C1(C=O)COC1
Reaction energy: 22 ± 2 kJ/mol
Barrier: 230 ± 8 kJ/mol

Reactant: C=C(C)C(=C=O)COC
Product: CC(C)=C1COCC1=O
Reaction energy: -91 ± 2 kJ/mol
Barrier: 277 ± 9 kJ/mol

Reactant: O=C1NOCCC/C1=C\Cl
Product: OC1=NOCCC/C1=C\Cl
Reaction energy: 33 ± 3 kJ/mol
Barrier: 185 ± 3 kJ/mol

Reactant: O=C1NOCCC/C1=C\Cl
Product: N=C(O)/C(=C/Cl)CCC=O
Reaction energy: -105 ± 3 kJ/mol
Barrier: 253 ± 3 kJ/mol

Reactant: O=C1NOCCC/C1=C\Cl
Product: C=CONC(=O)C(=C)CCl
Reaction energy: 91 ± 3 kJ/mol
Barrier: 314 ± 3 kJ/mol

Reactant: O=C1NOCCC/C1=C\Cl
Product: C=CC/C(=C\Cl)C(=O)NO
Reaction energy: 44 ± 3 kJ/mol
Barrier: 317 ± 3 kJ/mol

Reactant: CC(Cl)CF.N#CC([O-])=C=[SH+]
Product: C[C@@H](Cl)[C@@H](F)[C@H](S)C(=O)C#N
Reaction energy: -271 ± 3 kJ/mol
Barrier: 73 ± 3 kJ/mol

Reactant: C[C@H](C=S)C(=C=O)[C@@H](C)N
Product: C=C(N)C(=C=O)C(C)CS
Reaction energy: -25 ± 3 kJ/mol
Barrier: 158 ± 3 kJ/mol

Reactant: C[C@H](C=S)C(=C=O)[C@@H](C)N
Product: C/C=C/S.CC(N)=C=C=O
Reaction energy: 79 ± 3 kJ/mol
Barrier: 178 ± 3 kJ/mol

Reactant: C[C@H](C=S)C(=C=O)[C@@H](C)N
Product: C/C=C/SOC#CC(C)N
Reaction energy: 209 ± 3 kJ/mol
Barrier: 229 ± 3 kJ/mol

Reactant: C[C@H](C=S)C(=C=O)[C@@H](C)N
Product: CC(C=S)C=C=O.CC=N
Reaction energy: 79 ± 3 kJ/mol
Barrier: 254 ± 3 kJ/mol